Isomers, calculated energies in kcal/mol (gas phase, no zero-point energy; best shapes found; ±0.5 kcal/mol)

OC1CCSC=N1  0.0
OCC1CSC=N1  2.2
SCC1COC=N1  5.3
C1O[C@@H]2N[C@H]1CS2  8.6
C/C(CO)=N\C=S  16.6
N=CSC/C=C/O  20.3
OCC/C=N\C=S  21.6
[C-]#[N+]C(CO)CS  25.9

C/C=N/CNC(C)CN  0.0
CCNC/N=C(/C)CN  1.7
CCN1CN1C(C)CN  28.0
CC[NH+]1CN1[C-](C)CN  94.8